[1,5] hydrogen shift, calculated barrier and reaction energy (electronic energies, gas phase; from a machine-learned potential, ±0.5 kcal/mol)

(barrier, reaction energy; kcal/mol)
C[Si](C)(C)/C(O)=C/C(=O)CCN>>C[Si](C)(C)C(=O)/C=C(\O)CCN  5.9  +3.7
C#CCCC(=O)/C=C(\O)CC>>C#CCC/C(O)=C/C(=O)CC  3.2  +0.2
O=C(/C=C(\O)C1CO1)CCCO>>O=C(/C=C(\O)CCCO)C1CO1  3.7  -1.8
C#CCCC(=O)/C=C(/O)CO>>C#CCC/C(O)=C/C(O)=C/O  30.5  +7.2